Isomers by computed energy, kcal/mol (electronic energies, gas phase; best shapes found)

isomer,energy
CC1CCCOC1=O,0.0
C=CCCCOC=O,20.6 ± 0.3
C=C1CCCOC1O,22.5 ± 0.3
OCC1=COCCC1,25.6 ± 0.3
C/C(=C/O)CCC=O,27.1 ± 0.3
C/C(=C\O)CCC=O,27.2 ± 0.3
C=C(C=O)CCCO,27.7 ± 0.3
O/C=C1\CCCOC1,27.8 ± 0.3
C[C@@]12CCCO[C@@H]1O2,30.9 ± 0.3
C=CCC(=C)C(O)O,34.3 ± 0.3

---

isomer,energy
C=NC(=C=NC#CC)C(=O)F,0.0
C=N/C(C#N)=C(\F)OC#CC,12.3 ± 0.8
CC1=[C-][N+]#CC(C(=O)F)=NC1,29.4 ± 0.8
CC1=C=NC2=C(C(=O)F)N2C1,54.7 ± 0.8
C=NC1=C2N=C=C(C)OC12F,65.6 ± 1.1
CC#C/N=C1/C2=NCOC21F,71.4 ± 0.8